Computed reactions, easiest found (gas phase, no zero-point energy; products apart; closed-shell steps only; from a machine-learned potential, ±1.9 kJ/mol)

Start: Cc1ccc(CCCO)cc1

| product | reaction energy (kJ/mol) | barrier (kJ/mol) |
|---|---|---|
| CC1=C[C@@H]2OCCC[C@H]2C=C1 | 88 | 335 |
| C=O.CCc1ccc(C)cc1 | 78 | 392 |